Computed reactions, easiest found (electronic energies, gas phase; reactants and products apart; from a machine-learned potential)

product, reaction energy, barrier (kJ/mol)

From O=C=C(Br)CC(=O)F
O=C1O[C@@]2(F)C[C@@]12Br	121 ± 2	184 ± 2
O=C1OC(F)C=C1Br	-48 ± 2	213 ± 2
F.O=C=CC(Br)=C=O	138 ± 2	256 ± 2
O=C/C(Br)=C\C(=O)F	-9 ± 2	294 ± 2
O=C=C(Br)/C=C(\O)F	81 ± 2	323 ± 2

From CC(=C=N)NN
C[C-](C=N)[NH+]=N	-20 ± 2	146 ± 2
CC(=N)C#N.N	-166 ± 2	157 ± 2
C/C(C=N)=N\N	-116 ± 2	180 ± 2
CC#CN.N=N	108 ± 2	193 ± 2
C=C(C#N)NN.[H][H]	28 ± 2	265 ± 2
CC1(NN)C=N1	43 ± 2	274 ± 2
CC(C#N)NN	-118 ± 2	290 ± 2

From F[C@@H]1CCC(=S)[C@H]1F
FC1=C(S)CCC1F	-8 ± 2	223 ± 2
F.FC1=CCCC1=S	19 ± 2	248 ± 2
F.FC1C=CCC1=S	51 ± 2	265 ± 2
F[C@@H]1CC=C(S)[C@H]1F	-8 ± 2	266 ± 2
F.FC1=CC(=S)CC1	3 ± 2	270 ± 2
F[C@@H]1CC(=S)[C@@H](F)C1	-9 ± 2	359 ± 2

From C[C@@H](N)[C@]1(S)CCC(=S)C1
C=C(S)CCC(=S)C(C)N	75 ± 3	208 ± 3
C[C@@H](N)[C@]12CC[C@](S)(C1)S2	30 ± 3	231 ± 3
CC(N)C1=CCC(=S)C1.S	84 ± 3	281 ± 3
C[C@@H](N)[C@@]1(C)CCC(=S)S1	-36 ± 3	364 ± 3

From CNS/C=C(\Br)C(=S)CSC
CNSC1SC(CSC)=C1Br	15 ± 3	103 ± 3
C=C(S)/C(Br)=C/SNC.C=S	135 ± 3	181 ± 3
C=N.CSCC(=S)C(Br)C=S	76 ± 3	197 ± 3

From FCN1CC1P.O[SiH2]C(O)O
C[C@@H](P)N(CF)[Si@H](O)C(O)O	-249 ± 3	223 ± 9
OC(O)[SiH](O)N(CF)CCP	-247 ± 3	228 ± 3

From CB1CC(C)(Cl)CCC1(C)C
C=C(C)CCC(C)(C)B(C)Cl	-16 ± 3	72 ± 3
CB1CC(C)=CCC1(C)C.Cl	82 ± 3	194 ± 3
C=BCC(C)(Cl)CCC(C)C	191 ± 3	292 ± 3

From C[C@@]12C[C@@H]1C2=N.OC(CCl)N=S
C[C@@]12C[C@@H]1[C@]2(N)S/N=C(\O)CCl	-215 ± 9	23 ± 9